Easiest reactions found, calculated (electronic energies, gas phase; products apart; machine-learned potential)

# C#CC(=N)C(=O)[SiH](C)CC
- CC[Si]1(C)CC(=C=N)C1=O: barrier 49 ± 1 kcal/mol   energy change -20 ± 1 kcal/mol
- C#CC1=N[C@]1(O)[Si@H](C)CC: barrier 55 ± 2 kcal/mol   energy change 27 ± 1 kcal/mol
- C[SiH]1CCC=C=C(N)C1=O: barrier 79 ± 1 kcal/mol   energy change -17 ± 1 kcal/mol
- C#CC#N.CC[SiH](C)C=O: barrier 98 ± 2 kcal/mol   energy change 16 ± 1 kcal/mol
# CC/C=C(\C)CC=N
- C#N.C=C(C)CCC: barrier 43 ± 1 kcal/mol   energy change 9 ± 1 kcal/mol  (loss of hydrogen cyanide)
- CC[C@H]1N=CC[C@@H]1C: barrier 86 ± 1 kcal/mol   energy change -16 ± 1 kcal/mol
- CC/C=C(C)/C=C/N: barrier 86 ± 1 kcal/mol   energy change -2 ± 1 kcal/mol  ([1,3] hydrogen shift)
- CCCC1(C)CC=N1: barrier 86 ± 1 kcal/mol   energy change 7 ± 1 kcal/mol
- C#N.CCC=C(C)C: barrier 102 ± 1 kcal/mol   energy change 8 ± 1 kcal/mol  (loss of hydrogen cyanide)